Computed reactant, transition state and product (gas phase, no zero-point energy; ±0.6 kcal/mol)

CCOC(CC)CF → C=C(CC)OCC.F (loss of hydrogen fluoride)

Reactant (Å):
C 0.585 -1.023 2.464
C 0.754 0.410 1.998
O 1.080 0.485 0.616
C -0.018 0.336 -0.267
C 0.451 -0.480 -1.463
C -0.674 -0.944 -2.379
C -0.516 1.698 -0.687
F -1.104 2.349 0.390
H 0.405 -1.048 3.539
H -0.258 -1.507 1.974
H 1.484 -1.598 2.250
H -0.139 1.000 2.207
H 1.591 0.875 2.515
H -0.837 -0.193 0.233
H 0.984 -1.341 -1.062
H 1.185 0.106 -2.022
H -1.179 -0.113 -2.870
H -0.287 -1.597 -3.158
H -1.424 -1.503 -1.819
H -1.267 1.626 -1.474
H 0.323 2.307 -1.023

Transition state (Å), 65 kcal/mol above it:
C 0.796 -0.807 2.300
C 1.062 0.602 1.815
O 1.328 0.649 0.410
C 0.221 0.433 -0.409
C 0.465 -0.635 -1.448
C -0.699 -0.856 -2.403
C -0.671 1.496 -0.590
F -2.004 0.794 0.662
H 0.645 -0.803 3.379
H -0.104 -1.219 1.844
H 1.639 -1.456 2.067
H 0.220 1.255 2.056
H 1.958 1.009 2.280
H -0.835 0.172 0.266
H 0.699 -1.559 -0.917
H 1.367 -0.362 -1.999
H -0.865 0.010 -3.042
H -0.494 -1.705 -3.053
H -1.622 -1.061 -1.861
H -1.404 1.484 -1.380
H -0.562 2.405 -0.019

Product (Å), at -1 kcal/mol:
C 0.637 0.123 2.661
C 1.357 0.885 1.570
O 1.376 0.171 0.334
C 0.292 0.232 -0.470
C 0.538 -0.584 -1.703
C -0.600 -0.602 -2.708
C -0.841 0.904 -0.208
F -1.830 -1.766 0.712
H 0.730 0.660 3.603
H -0.421 -0.006 2.444
H 1.080 -0.864 2.780
H 0.929 1.876 1.411
H 2.407 1.008 1.825
H -1.467 -0.960 0.417
H 0.769 -1.600 -1.375
H 1.451 -0.203 -2.165
H -0.825 0.400 -3.069
H -0.328 -1.212 -3.567
H -1.506 -1.024 -2.275
H -1.622 0.925 -0.951
H -0.986 1.484 0.690

Changing bonds at start, saddle and product (Å; atoms numbered as listed): C4-H14 1.10, 1.28, 2.30; C7-F8 1.39, 1.96, 2.99; F8-H14 2.56, 1.38, 0.93